Isomers, calculated energies in kcal/mol (gas phase, electronic energies; best shapes found)

CC1=CCC(C)O1 < C/C=C\CC(C)=O < C[C@@H]1C=C[C@H](C)O1 < C/C=C\C=C(\C)O < C=C(O)C/C=C\C
0, 3 ± 1, 5 ± 1, 8 ± 1, 14 ± 1

CC(=N)C(C)NN < C=CC(C)(N)NN < C[C@@H]1NN[C@]1(C)N
0, 8 ± 1, 9 ± 1

FC=C=C1COC=N1 < FC#CC1=NCOC1 < C=NC(C#CF)C=O < C=NC1(C#CF)CO1
0, 22 ± 1, 33 ± 1, 51 ± 1

CC/C(CCS)=N/S < CC/C(CCS)=[NH+]/[S-] < C/C=C(/CCS)NS < CC/C(CC[S-])=[NH+]/S
0, 3 ± 1, 7 ± 1, 35 ± 1

N#CCCC(CN)C(=O)O < N=C1CCC(CN)=C(O)O1 < N=C=CCC(CN)C(=O)O < N#CCC/C(C[NH3+])=C(\[O-])O < NCC1CC=C=NC1(O)O
0, 19 ± 1, 27 ± 1, 29 ± 1, 60 ± 1

N#CCC1CCC=CNC1 < C#CCCC1CNC(=N)C1 < C#CCCC(CN)CC#N
0, 23 ± 1, 29 ± 1

C=C(C)C(C)OO < C/C=C(/C)COO < CCC1(C)COO1
0, 3 ± 1, 5 ± 1

NCC(C=O)Cc1ccc(Cl)cc1 < NC[C@@H]1CC2=CCC(Cl)=C[C@H]2C1=O < NCC1=COC2CC(Cl)=CC=C2C1 < NC[C@@H]1CC2=C[C@@H]3C(Cl)=C[C@H]2O[C@H]13
0, 10 ± 1, 26 ± 1, 77 ± 1

C=CC(=S)CNN < C=C=C(S)CNN < CC1=C(CNN)S1 < C=CC(=[SH+])CN[NH-]
0, 17 ± 1, 27 ± 1, 36 ± 2

CC(=O)CCC(CN)C(C)=O < CC(=O)CCC(CN)CC=O < CC(=O)CC[C@@H](CN)[C@H]1CO1
0, 8 ± 1, 29 ± 1